Reactions found by calculation (gas phase, electronic energies; reactants and products apart; closed-shell steps only; machine-learned potential)

reactant: C=CC1(C)C(CN)=C[B:1]1N[OH:2]
product: C=CC1(C)C(CN)=C[B-:1]12N[OH+:2]2
bonds: formed B1–O2
barrier: 86 ± 3 kJ/mol
reaction energy: 82 ± 3 kJ/mol

reactant: C[C:2]1(C=[CH2:1])B(NO)C=[C:3]1[CH2:4]N
product: C/[C:2](=C\[CH3:1])B(C=[C:3]=[CH:4]N)NO
bonds: broken C2–C3, C4–H5; formed C1–H5
barrier: 247 ± 3 kJ/mol
reaction energy: 0 ± 3 kJ/mol

reactant: C=C[C:1]1(C)C(CN)=C[B:2]1[NH:3]O
product: C=C[CH:1](C)/C(=C\[B:2]=[N:3]\O)CN
bonds: broken C1–B2, N3–H4; formed C1–H4
barrier: 271 ± 3 kJ/mol
reaction energy: 55 ± 3 kJ/mol

reactant: CC1([CH:2]=[CH2:1])B(NO)C=C1C[NH2:3]
product: CC12B(NO)C=C1C[NH:3][CH2:1][CH2:2]2
bonds: broken N3–H4; formed C1–N3, C2–H4
barrier: 277 ± 3 kJ/mol
reaction energy: -39 ± 3 kJ/mol

reactant: C=CC1(C)C(CN)=[CH:3][B:1]1[NH:2]O
product: C=CC(C)(C(CN)=[CH2:3])/[B:1]=[N:2]/O
bonds: broken B1–C3, N2–H4; formed C3–H4
barrier: 309 ± 3 kJ/mol
reaction energy: 87 ± 3 kJ/mol


reactant: S=C=[C:1](N=[S:2])[CH:3]1[CH2:4][O:5]1
product: S=C=[C:1]=N[S:2][CH2:4][CH:3]=[O:5]
bonds: broken C1–C3, C4–O5; formed S2–C4
barrier: 117 ± 9 kJ/mol
reaction energy: -75 ± 9 kJ/mol

reactant: S=NC(=[C:1]=S)[CH:2]1[CH2:3][O:4]1
product: S=N/C([CH:1]=S)=[CH:2]/[CH:3]=[O:4]
bonds: broken C2–O4, C3–H5; formed C1–H5
barrier: 186 ± 9 kJ/mol
reaction energy: -78 ± 9 kJ/mol


reactant: CC[C:2]([C@H](S)[C@](C)(F)C[OH:3])=[CH2:1]
product: CC[C@@:2]1([CH3:1])[C@H](S)[C@](C)(F)C[O:3]1
bonds: broken O3–H4; formed C1–H4, C2–O3
barrier: 228 ± 3 kJ/mol
reaction energy: -65 ± 3 kJ/mol

reactant: CCC(=[CH2:1])[C@H:2](S)[C@:3](F)(CO)[CH3:4]
product: CC/C([CH3:1])=[CH:2]/S.OC[C:3](F)=[CH2:4]
bonds: broken C2–C3, C4–H5; formed C1–H5
barrier: 266 ± 3 kJ/mol
reaction energy: 100 ± 3 kJ/mol

reactant: C=C(CC)[C@H:1](S)[C@:2](C)(F)[CH2:3]O
product: C/[C:2](F)=[CH:3]/O.C=C(CC)[CH2:1]S
bonds: broken C1–C2, C3–H4; formed C1–H4
barrier: 445 ± 3 kJ/mol
reaction energy: 87 ± 3 kJ/mol


reactant: CO[C:1]([SiH3])=[S:2].C[C:4](Cl)=C=C=[CH2:3]
product: CO[C@:1]1([SiH3])[S:2][CH2:3]C#C[C@:4]1(C)Cl
bonds: formed C1–C4, S2–C3
barrier: 126 ± 3 kJ/mol
reaction energy: 37 ± 3 kJ/mol

reactant: C=C=[C:3]=C(Cl)[CH3:4].CO[C:1]([SiH3])=[S:2]
product: C=C=[C:3](C(Cl)=[CH2:4])[C:1]([SiH3])(OC)[SH:2]
bonds: broken C4–H5; formed C1–C3, S2–H5
barrier: 134 ± 3 kJ/mol
reaction energy: -46 ± 3 kJ/mol

reactant: COC(=S)[SiH3:1].C[C:3](Cl)=C=C=[CH2:2]
product: COC(=S)[SiH2:1][C:3](C)(Cl)C#C[CH3:2]
bonds: broken Si1–H4; formed Si1–C3, H4–C2
barrier: 157 ± 3 kJ/mol
reaction energy: -167 ± 3 kJ/mol

reactant: C=C=[C:3]=[C:4](C)Cl.COC([SiH3:1])=[S:2]
product: C=C=[CH:3][C:4](C)(Cl)[S:2]C(OC)=[SiH2:1]
bonds: broken Si1–H5; formed S2–C4, H5–C3
barrier: 160 ± 3 kJ/mol
reaction energy: 5 ± 3 kJ/mol

reactant: COC(=S)[SiH3:1].C[C:3](Cl)=C=C=[CH2:2]
product: COC(=S)[SiH2:1][CH2:2]C#C[CH:3](C)Cl
bonds: broken Si1–H4; formed Si1–C2, H4–C3
barrier: 179 ± 3 kJ/mol
reaction energy: -171 ± 3 kJ/mol


reactant: C=C(C)C(=O)C[C@@H:1]1[CH2:2][C@@H:3]1C
product: C=C(C)C(=O)C[CH2:1][C:3](C)=[CH2:2]
bonds: broken C1–C2, C3–H4; formed C1–H4
barrier: 285 ± 9 kJ/mol
reaction energy: -34 ± 2 kJ/mol


reactant: CC(C)[N:3](C#[C:4]N)[S:2][CH3:1]
product: CC(C)[N:3]=C=[CH:4]N.[CH2:1]=[S:2]
bonds: broken C1–H5, S2–N3; formed C4–H5
barrier: 129 ± 3 kJ/mol
reaction energy: 25 ± 3 kJ/mol

reactant: CS[N:1](C#[C:2]N)[CH:3](C)[CH3:4]
product: CS[N:1]=C=[CH:2]N.C[CH:3]=[CH2:4]
bonds: broken N1–C3, C4–H5; formed C2–H5
barrier: 200 ± 3 kJ/mol
reaction energy: 38 ± 3 kJ/mol

reactant: CSN(C#[C:1]N)C(C)[CH3:2]
product: CSN1[C][C@@H:1](N)[CH2:2][C@H]1C
bonds: broken C2–H3; formed C1–C2, C1–H3
barrier: 211 ± 3 kJ/mol
reaction energy: -22 ± 3 kJ/mol